Calculated reactions and barriers (gas phase, electronic energies; reactants and products apart; ±2 kJ/mol)

C[BH2:3].NC(=O)C[C:1]#[N:2] → C[BH:3][N:2]=[CH:1]CC(N)=O (addition): broken B3–H4; formed C1–H4, N2–B3; ΔE = -160 kJ/mol, activation energy 30 kJ/mol

C[BH2:5].O=[C:2]([CH2:1]C#[N:4])[NH2:3] → C[BH2-:5][NH+:4]=C=[CH2:1].O=[C:2]=[NH:3] (exchange): broken C1–C2, N3–H6; formed N4–H6, N4–B5; ΔE = +98 kJ/mol, activation energy 257 kJ/mol